[1,3] shift of a group, calculated (gas phase, no zero-point energy; closed-shell steps only)

reaction energy, barrier in kcal/mol
- O=C1CN=C=C(F)C1 → N#CC1(F)CC(=O)C1: -42.0 ± 0.6, 26.6 ± 2.1
- CC(C)=C1C[Si]1(C)C=O → C=C1C(C)(C)[Si]1(C)C=O: 6.4 ± 0.6, 33.9 ± 2.1
- OC(Br)/C=C/C(F)(F)F → O/C=C/C(Br)C(F)(F)F: 0.0 ± 0.6, 39.2 ± 0.6
- C=CC(O)B(O)O → O/C=C/CB(O)O: -2.6 ± 0.5, 46.0 ± 0.5
- C=CC(CF)SC#N → N#CSC/C=C/CF: -1.9 ± 0.6, 47.7 ± 2.1
- C=CC(CC#N)SC#N → C=CC(CC#N)N=C=S: -4.0 ± 0.6, 57.4 ± 2.1
- CC(=O)O/C=C\C(O)CO → CC(=O)[C@@H](C=O)[C@H](O)CO: -0.4 ± 0.4, 65.5 ± 0.4
- FC1=CN(CCl)CC1F → F[C@@H]1C[C@]1(F)/C=N/CCl: 19.4 ± 0.6, 65.8 ± 2.1
- C=C(C)/C(Cl)=C(\F)S → CC(=C=C(F)S)CCl: 12.9 ± 0.6, 69.0 ± 2.1
- CC(=S)NC1(C)CN1 → CC(=N)SC1(C)CN1: 9.6 ± 0.6, 69.2 ± 0.6
- C/C(=C\CO)N=O → C=CC(C)(O)N=O: -3.3 ± 0.5, 71.5 ± 2.1
- CSC1NCCO1 → C[NH+]1CCOC1[S-]: 19.6 ± 0.5, 73.9 ± 0.5
- C=CC(O)F → OC/C=C\F: 9.3 ± 0.3, 79.3 ± 0.4